Calculated barriers (gas phase, no zero-point energy; relative to separate molecules; closed-shell steps only; from a machine-learned potential)

reaction, barrier (kJ/mol)
CCP1CCC1=O>>C=C.CCP=C=O  199 ± 2
CCP1CCC1=O>>C/C=P/CCC=O  259 ± 3
CCP1CCC1=O>>C/C=P\CCC=O  269 ± 2
CCP1CCC1=O>>CCPCC=C=O  279 ± 2
CCP1CCC1=O>>CCP1CC=C1O  320 ± 2
Nc1conn1>>N#[N+]/C(N)=C\[O-]  30 ± 2
C=C(C)CC(=O)NCCC>>C=C(C)C.CCCN=C=O  236 ± 3
C=C(C)CC(=O)NCCC>>C=C(C)/C=C(/O)NCCC  261 ± 3
C=C(C)CC(=O)NCCC>>C=C(C)CC(=N)O.C=CC  280 ± 3
C=C(C)CC(=O)NCCC>>C=C(C)/C=C(\[O-])[NH2+]CCC  305 ± 3
C=C(C)CC(=O)NCCC>>C#CC.C=C(O)NCCC  352 ± 3
C=C(C)CC(=O)NCCC>>C=C(C)CC(N)=O.C=CC  377 ± 3
C#CNCOC.O=C1NCCS1>>C=C=NCOC.OC1=NCCS1  88 ± 4
C#CNCOC.O=C1NCCS1>>COCN=C=CC1(O)NCCS1  165 ± 4
C=C1B(C)[C@@]1(O)[C@@H](C)N>>C=C=C(B(C)O)C(C)N  39 ± 3
C=C1B(C)[C@@]1(O)[C@@H](C)N>>C=C(BC)/C(O)=C(\C)N  55 ± 3
C=C1B(C)[C@@]1(O)[C@@H](C)N>>C=[BH-]C(=C)C(=[OH+])C(C)N  202 ± 3
C=C1B(C)[C@@]1(O)[C@@H](C)N>>C[B-]1=CCCC(N)C1=[OH+]  365 ± 3
C/N=C(/C(N)O)N(C)N>>C/N=C(/C([NH3+])[O-])N(C)N  162 ± 3
C/N=C(/C(N)O)N(C)N>>C/N=C(/C=O)N(C)N.N  164 ± 3
C/N=C(/C(N)O)N(C)N>>C/N=C(/C=N)N(C)N.O  247 ± 3
C/N=C(/C(N)O)N(C)N>>C.C=N/C(=N/N)C(N)O  275 ± 9